Computed reactions and their energies (electronic energies, gas phase; products apart; from a machine-learned potential, ±3 kJ/mol)

Reactant: C[C@H]1S[C@]1(C#N)[C@@H](N)O
Product: C[C@H]1S[C@]1(C#N)C=O.N
Reaction energy: 57 kJ/mol

Reactant: C[C@H]1S[C@]1(C#N)[C@@H](N)O
Product: C[C@H]1S[C@]1(C#N)C=N.O
Reaction energy: 68 kJ/mol